Computed reactions, easiest found (electronic energies, gas phase; products apart; closed-shell steps only)

# C=CC(C)(C=N)C(=C)C

| product | barrier (kcal/mol) | reaction energy (kcal/mol) | kind |
|---|---|---|---|
| C=C[C@]1(C)[C@H]2NC[C@]21C | 60.3 ± 2.1 | 20.9 ± 0.6 |  |
| C=C1C[C@H](C)[C@]1(C)C=N | 61.8 ± 2.1 | 1.0 ± 0.6 |  |
| C=C1CCCC1(C)C=N | 68.4 ± 2.1 | -18.8 ± 0.6 |  |
| C#CC.C/C=C(/C)C=N | 70.1 ± 0.6 | 28.9 ± 0.6 |  |

---

# CSN(C)C1=CC(N)C1=S

| product | barrier (kcal/mol) | reaction energy (kcal/mol) | kind |
|---|---|---|---|
| CSN(C)C(=C=S)/C=C/N | 23.9 ± 0.7 | 4.7 ± 0.7 | ring opening |
| C/N=C1\CC(N)C1=S.C=S | 48.0 ± 0.7 | 20.9 ± 0.7 |  |
| C=S.CNC1=CC(N)C1=S | 61.6 ± 0.7 | 16.1 ± 0.7 |  |
| CSN(C)/C(C=S)=C/C=N | 89.1 ± 0.7 | -0.9 ± 0.7 |  |